Computed reactant, transition state and product (electronic energies, gas phase; ±1.3 kcal/mol)

C[C@@]1(N)[C@@H]2CC[C@@H]21 → C=CC(C)(N)C=C

18
reactant, positions in Å
C 1.463 -0.251 1.540
C 0.654 -0.018 0.290
N 1.501 0.180 -0.862
C -0.669 -0.736 0.271
C -1.393 -0.513 -1.052
C -1.321 1.024 -0.825
C -0.577 0.797 0.486
H 0.812 -0.361 2.406
H 2.141 0.584 1.709
H 2.059 -1.161 1.448
H 0.968 0.477 -1.667
H 1.957 -0.689 -1.114
H -0.902 -1.505 0.992
H -0.891 -0.906 -1.937
H -2.417 -0.876 -1.043
H -0.809 1.625 -1.579
H -2.309 1.448 -0.666
H -0.730 1.364 1.393

18
transition state, 58.8 kcal/mol above the reactant
C 1.507 -0.245 1.425
C 0.615 -0.072 0.227
N 1.365 0.042 -0.993
C -0.743 -0.691 0.284
C -1.358 -1.079 -0.969
C -1.204 1.622 -0.625
C -0.580 0.854 0.432
H 0.922 -0.317 2.340
H 2.196 0.595 1.504
H 2.095 -1.159 1.328
H 0.761 0.329 -1.751
H 1.765 -0.854 -1.243
H -1.029 -1.208 1.193
H -0.767 -1.470 -1.784
H -2.433 -1.091 -1.080
H -0.960 2.668 -0.747
H -2.055 1.246 -1.165
H -0.558 1.317 1.417

18
product, -10.5 kcal/mol relative to the reactant
C 1.337 -0.260 1.063
C 0.183 0.012 0.091
N 0.729 0.003 -1.257
C -0.903 -1.018 0.342
C -1.330 -1.930 -0.526
C -0.291 2.453 -0.369
C -0.402 1.371 0.400
H 0.984 -0.250 2.094
H 2.101 0.505 0.942
H 1.771 -1.239 0.862
H -0.016 0.105 -1.935
H 1.176 -0.888 -1.437
H -1.343 -0.988 1.335
H -0.925 -2.001 -1.526
H -2.105 -2.633 -0.257
H -0.738 3.389 -0.068
H 0.256 2.424 -1.299
H -0.944 1.433 1.338

Bond lengths, start to saddle to product (Å; atoms in order): C4–C7 1.55, 1.56, 2.44; C5–C6 1.55, 2.73, 4.51